Calculated reactions, lowest barriers found (electronic energies, gas phase; relative to separate molecules; products apart, ions in contact; closed-shell steps only)

reaction, reaction energy, barrier (kJ/mol)
C=C(CS)N(C)CCC>>C/N=C(\C)CS.C=CC,58 ± 3,249 ± 3
C=C(CS)N(C)CCC>>C=C(CS)[NH+]([CH2-])CCC,269 ± 3,361 ± 3
C=C(CS)N(C)CCC>>C=CN(C)CCC.C=S,115 ± 3,453 ± 3
CN(S)P(C)C.O=C1C(=O)N1P>>CN(SC1(O)C(=O)N1P)P(C)C,-52 ± 4,156 ± 4
FC1(Cl)CBNC1>>C=C(F)CNBCl,-31 ± 2,173 ± 2
FC1(Cl)CBNC1>>C=C(Cl)CNBF,-91 ± 2,190 ± 2
FC1(Cl)CBNC1>>Cl.FC1=CBNC1,66 ± 2,214 ± 2
FC1(Cl)CBNC1>>Cl.FC1=CNBC1,89 ± 2,235 ± 2
FC1(Cl)CBNC1>>ClC1=CBNC1.F,44 ± 2,245 ± 2
FC1(Cl)CBNC1>>ClC1=CNBC1.F,58 ± 2,274 ± 2
FC1(Cl)CBNC1>>C=[NH+][BH-]1CC1(F)Cl,229 ± 2,411 ± 9
NCCCC1CCC1>>C=C.C=CCCCN,91 ± 2,281 ± 9
NCCCC1CCC1>>C=CCC1CCC1.N,57 ± 2,307 ± 2
NCCCC1CCC1>>CC/C=C/CCCN,-24 ± 2,324 ± 9
NCCCC1CCC1>>C=C1CCC1.CCN,97 ± 2,400 ± 9
NCCCC1CCC1>>C1=CCC1.CCCN,114 ± 2,405 ± 9
NCCCC1CCC1>>C=N.CCC1CCC1,86 ± 2,439 ± 2
NC(=S)[C@@](O)(F)[C@H]1CCO1>>F.NC(=S)C(=O)C1CCO1,62 ± 3,211 ± 3
NC(=S)[C@@](O)(F)[C@H]1CCO1>>C=CC(O)(F)C(N)=S.C=O,72 ± 3,282 ± 3
NC(=S)[C@@](O)(F)[C@H]1CCO1>>C=C.NC(=S)C(O)(F)C=O,64 ± 3,313 ± 9
CCC#CN(C)C(C)SCl>>CC=S.CCC(Cl)=C=NC,29 ± 3,207 ± 9
CCC#CN(C)C(C)SCl>>C=CSCl.CCC=C=NC,46 ± 3,224 ± 3
CCC#CN(C)C(C)SCl>>C=[N+]1/C(=C/CC)SC1C.[Cl-],43 ± 3,274 ± 3
C=CCCCCCO>>C=CCCCC=C.O,48 ± 1,302 ± 1
C=CCCCCCO>>OCCCCC1CC1,23 ± 1,321 ± 9
C=CCCCCCO>>C[C@@H]1CCC[C@@H]1CO,-70 ± 1,375 ± 2
C=CCCCCCO>>C=CCCCC.C=O,76 ± 1,390 ± 1
C=CCCCCCO>>OC1CCCCCC1,-78 ± 1,405 ± 1
CCC1=COC[C@@H](C)[C@@H]1Br>>Br.CCC1=COCC(C)=C1,86 ± 3,168 ± 3
CCC1=COC[C@@H](C)[C@@H]1Br>>C=CC.CC/C(C=O)=C\Br,127 ± 3,256 ± 3
CCC1=COC[C@@H](C)[C@@H]1Br>>C=CC.CC/C(C=O)=C/Br,138 ± 3,276 ± 3
CCC1=COC[C@@H](C)[C@@H]1Br>>Br.CC/C(C=O)=C/C1CC1,143 ± 3,318 ± 3
CCC1=COC[C@@H](C)[C@@H]1Br>>C=C(C)[C@H](Br)[C@H](C=O)CC,37 ± 3,322 ± 3